Calculated reactions, lowest barriers found (gas phase, no zero-point energy; products apart; closed-shell steps only)

reaction, barrier, reaction energy (kcal/mol)
C=C(F)C(O)CC>>C/C(F)=C/O.C=C  60 ± 1  +24 ± 1
C=C(F)C(O)CC>>C/C(F)=C\O.C=C  63 ± 1  +28 ± 1
C=C(F)C(O)CC>>CC[C@@H]1O[C@]1(C)F  70 ± 1  +2 ± 1
C=C(F)C(O)CC>>C=C(F)/C=C/C.O  72 ± 1  +9 ± 1
C=C(F)C(O)CC>>C#CC(O)CC.F  77 ± 1  +28 ± 1
C=C(F)C(O)CC>>C=C(F)C=O.CC  93 ± 1  +15 ± 1
C=C(F)C(O)CC>>C=CF.CCC=O  96 ± 1  +17 ± 1
C=C(F)C(O)CC>>C=C(F)C(C)CO  106 ± 1  0 ± 1
CC(F)CN(C)OC(C)C>>C=NCC(C)F.CC(C)O  61 ± 1  -15 ± 1
CC(F)CN(C)OC(C)C>>C/C=C/N(C)OC(C)C.F  68 ± 1  +14 ± 1
CC(F)CN(C)OC(C)C>>C/N=C\C(C)F.CC(C)O  77 ± 1  -13 ± 1
C[C@@H]1S[C@H](C)[C@H]1CCl>>C=C[C@@H](CCl)[C@H](C)S  59 ± 2  +7 ± 1
C=COCCOOCl>>ClOCC1OCCO1  34 ± 2  -65 ± 1
C=COCCOOCl>>C=COOCl.CC=O  52 ± 1  +5 ± 1